[1,4] hydrogen shift, calculated (gas phase, no zero-point energy; closed-shell steps only; from a machine-learned potential)

reaction energy in eV
- [BH3-]N(CO)[N+]#N → BN(CO)N=N: -1.39 ± 0.02
- CCC(=C=CSN)OC → CC/C(=C/[CH-][S+]=N)OC: +0.12 ± 0.03
- CC(=C=NS)C(C)Cl → C[C@@H](Cl)[C@@H](C)C#[N+][S-]: -0.41 ± 0.02
- CC(C)C(O)=C=C=CN → CC(C)C([O-])=C=CC=[NH2+]: +0.36 ± 0.03
- CC1=C=C(N)CN=C1 → CC1=C=C([NH-])C[NH+]=C1: +0.64 ± 0.09
- C=C1OC(F)=CN1O → C=C1OC(F)C=[N+]1[O-]: -0.47 ± 0.03